Easiest reactions found, calculated (gas phase, no zero-point energy; reactants and products apart; closed-shell steps only; machine-learned potential)

CC1CC23C=P12O3.CCCCBr

| product | barrier (kJ/mol) | reaction energy (kJ/mol) |
|---|---|---|
| CCC[C@H](Br)C[C@]12C[C@@H](C)P1O2 | 138 ± 4 | -263 ± 4 |

---

CCC1(Cl)CNN1

| product | barrier (kJ/mol) | reaction energy (kJ/mol) |
|---|---|---|
| CCC1=NNC1.Cl | 111 ± 2 | 46 ± 2 |
| C=N.CCC(=N)Cl | 199 ± 9 | -57 ± 2 |

---

C=C1N=C(C)CN1[SiH2]C

| product | barrier (kJ/mol) | reaction energy (kJ/mol) |
|---|---|---|
| C=C1[N-]C(C)C=[N+]1[SiH2]C | 230 ± 3 | 181 ± 3 |
| C[SiH2]n1cc(C)nc1C | 305 ± 3 | -90 ± 3 |
| C=C1CN([SiH2]C)C(=C)N1 | 315 ± 3 | 35 ± 3 |

---

C[C@H]1CN2O[C@H]2N[C@@H]1F

| product | barrier (kJ/mol) | reaction energy (kJ/mol) |
|---|---|---|
| C[C@H]1CN([O-])C=[NH+][C@@H]1F | 107 ± 3 | -31 ± 3 |
| C[C@@H]1C=N[C@@H]2ON2C1.F | 199 ± 3 | 65 ± 3 |
| C[C@H]1C=N[C@@H](O)N[C@@H]1F | 203 ± 9 | -190 ± 3 |
| C[C@H]1CN(O)C=N[C@@H]1F | 264 ± 3 | -42 ± 3 |

---

N#CC1=NOCS1

| product | barrier (kJ/mol) | reaction energy (kJ/mol) |
|---|---|---|
| C=[S+]/C(C#N)=N\[O-] | 243 ± 9 | 184 ± 2 |
| N#CC#N.O=CS | 258 ± 2 | -77 ± 2 |
| N#CC1(N=O)CS1 | 260 ± 2 | 92 ± 2 |
| N#CC(=S)N1CO1 | 283 ± 2 | 129 ± 2 |
| N#C/C=N/OC=S | 294 ± 2 | 42 ± 2 |
| N#C[C-]1NOC=[S+]1 | 307 ± 2 | 206 ± 3 |
| C=O.N#CN=C=S | 312 ± 2 | -38 ± 2 |
| N=C=C1[N-]OC=[S+]1 | 469 ± 2 | 261 ± 9 |

---

CC(C)=NC=S.N=C(S)NCN

| product | barrier (kJ/mol) | reaction energy (kJ/mol) |
|---|---|---|
| CC(C)(NC=S)NC(=S)NCN | 38 ± 4 | -145 ± 4 |
| CC(C)(N=C=S)C(N)(S)NCN | 157 ± 4 | -87 ± 4 |
| CC(C)/N=C\SSC(=N)NCN | 174 ± 4 | -89 ± 4 |
| CC(C)=NCS/N=C(/S)NCN | 240 ± 4 | 5 ± 4 |

---

C#CC1=C(C)CCCN1

| product | barrier (kJ/mol) | reaction energy (kJ/mol) |
|---|---|---|
| C#CC(=N)C(=C)C.C=C | 258 ± 3 | 168 ± 3 |
| C#CC(NC=C)C(=C)C | 384 ± 3 | 109 ± 3 |

---

C=C(/N=C\F)C(C)S

| product | barrier (kJ/mol) | reaction energy (kJ/mol) |
|---|---|---|
| C=C1N=CSC1C.F | 178 ± 2 | -39 ± 2 |
| C=C1N[C@H](F)S[C@@H]1C | 196 ± 2 | -62 ± 2 |
| C[C@H]1S[C@]1(C)/N=C\F | 207 ± 3 | -16 ± 2 |
| C[C@H](S)C1=N[C@H](F)C1 | 215 ± 3 | 17 ± 2 |
| F.[C-]#[N+]C(=C)C(C)S | 221 ± 2 | 68 ± 2 |
| C=C=NCF.CC=S | 267 ± 2 | 146 ± 2 |
| CC1=N[C@H](F)S[C@@H]1C | 284 ± 2 | -92 ± 2 |

---

C/N=C1\CSCC1N=O

| product | barrier (kJ/mol) | reaction energy (kJ/mol) |
|---|---|---|
| CNC1=C(N=O)CSC1 | 231 ± 3 | -48 ± 3 |
| C=N[C@]12CSC[C@H]1N2O | 246 ± 3 | 32 ± 3 |
| C/N=C1\CSC\C1=N\O | 251 ± 3 | -80 ± 3 |
| CN1ON=C2CSCC21 | 257 ± 3 | 37 ± 3 |
| C=NC(=C)C(CS)N=O | 287 ± 3 | 77 ± 3 |

---

C=NC(F)CCC

| product | barrier (kJ/mol) | reaction energy (kJ/mol) |
|---|---|---|
| C=N/C=C\CC.F | 226 ± 2 | 66 ± 2 |
| C/N=C/F.C=CC | 241 ± 2 | 96 ± 2 |
| C=N.CC/C=C\F | 303 ± 2 | 116 ± 2 |
| C[C@H]1CN[C@@H](F)C1 | 383 ± 2 | -65 ± 2 |
| C[C@H]1CN[C@H](F)C1 | 385 ± 2 | -65 ± 2 |

---

C=NC(=O)SCCl

| product | barrier (kJ/mol) | reaction energy (kJ/mol) |
|---|---|---|
| O=C=NCSCCl | 156 ± 2 | -43 ± 2 |
| CN=C=O.S=CCl | 170 ± 2 | 41 ± 2 |
| C=S.O=C=NCCl | 171 ± 2 | 65 ± 2 |
| C=NC(=O)[S+]([CH2-])Cl | 215 ± 2 | 157 ± 2 |
| [CH]/N=C(/O)SCCl | 257 ± 2 | 219 ± 2 |
| C=NC(=S)OCCl | 269 ± 2 | 53 ± 2 |

---

C/C(N)=C(C#CF)/C=C/O

| product | barrier (kJ/mol) | reaction energy (kJ/mol) |
|---|---|---|
| CC(=N)/C(C#CF)=C\CO | 146 ± 3 | 15 ± 3 |
| C=C(N)C(=C=CF)/C=C/O | 170 ± 3 | -39 ± 3 |
| C/C(N)=C1\C(=C/F)C1C=O | 232 ± 3 | -46 ± 3 |
| CC(=N)[C@]1(C#CF)C[C@H]1O | 235 ± 3 | 50 ± 3 |